Calculated reaction path (electronic energies, gas phase; machine-learned potential, ±0.6 kcal/mol)

C=C(C1CC1)S(C)=O → C=C(C1CC1)[S+]([CH2-])O ([1,3] hydrogen shift)

Reactant (Å):
C -1.14 1.37 0.19
C -0.16 1.85 1.23
C 0.33 1.01 0.08
C 0.76 -0.39 0.29
C 0.93 -1.04 1.43
S 1.18 -1.28 -1.22
C -0.50 -1.38 -1.85
O 1.57 -2.65 -0.84
H -1.54 2.09 -0.50
H -1.81 0.58 0.48
H 0.11 2.89 1.23
H -0.20 1.39 2.20
H 0.88 1.54 -0.69
H 1.25 -2.07 1.41
H 0.77 -0.56 2.39
H -0.45 -1.90 -2.80
H -1.10 -1.94 -1.14
H -0.90 -0.38 -2.00

Transition state (Å), 50.6 kcal/mol above it:
C -0.97 1.63 0.07
C 0.04 2.02 1.11
C 0.44 1.09 0.00
C 0.68 -0.35 0.26
C 0.71 -0.99 1.43
S 0.95 -1.29 -1.23
C -0.68 -1.62 -1.74
O 1.13 -2.79 -0.77
H -1.26 2.36 -0.67
H -1.74 0.93 0.36
H 0.44 3.01 1.08
H -0.09 1.60 2.10
H 1.07 1.51 -0.77
H 0.88 -2.05 1.47
H 0.59 -0.45 2.36
H -0.76 -1.61 -2.83
H -0.02 -2.86 -1.09
H -1.43 -0.99 -1.26

Product (Å), at 32.2 kcal/mol:
C -1.02 1.60 0.13
C 0.04 1.96 1.14
C 0.37 1.04 0.01
C 0.61 -0.41 0.23
C 0.70 -1.01 1.41
S 0.84 -1.30 -1.30
C -0.57 -1.07 -2.07
O 1.10 -2.86 -0.64
H -1.33 2.34 -0.59
H -1.79 0.91 0.45
H 0.45 2.96 1.10
H -0.05 1.55 2.13
H 0.96 1.46 -0.80
H 0.89 -2.07 1.49
H 0.61 -0.44 2.33
H -0.55 -1.24 -3.13
H 0.22 -3.24 -0.49
H -1.50 -1.03 -1.52

Bond lengths, start to saddle to product (Å; atoms in order): C7–H17 1.09, 1.55, 2.79; O8–H17 2.77, 1.19, 0.97